Computed reactant, transition state and product (gas phase, electronic energies; ±3 kJ/mol)

CN[C@@H](N=N)[C@@H]1NC1=N → CN[C@H]1NNNC2=N[C@H]21

Reactant (Å):
C 1.629 2.020 0.113
N 0.923 0.909 0.734
C -0.134 0.359 -0.078
N 0.505 -0.602 -1.002
N 0.551 -0.163 -2.163
C -1.111 -0.387 0.789
N -0.676 -1.679 1.449
C -1.582 -1.715 0.412
N -2.213 -2.544 -0.293
H 2.127 1.674 -0.790
H 0.969 2.851 -0.162
H 2.391 2.384 0.798
H 0.574 1.154 1.647
H -0.661 1.118 -0.675
H 1.022 -0.882 -2.727
H -1.705 0.241 1.442
H 0.264 -1.960 1.186
H -2.805 -2.052 -0.956

Transition state (Å), 153 kJ/mol above it:
C 1.611 2.129 0.141
N 0.861 1.113 0.864
C -0.090 0.413 0.062
N 0.600 -0.724 -0.623
N 0.080 -1.023 -1.741
C -1.091 -0.367 0.899
N -0.525 -1.799 1.123
C -1.526 -1.607 0.280
N -2.011 -2.175 -0.773
H 2.204 1.651 -0.636
H 0.972 2.884 -0.331
H 2.296 2.626 0.824
H 0.423 1.481 1.693
H -0.552 1.012 -0.730
H 0.425 -1.950 -2.010
H -1.590 0.118 1.729
H 0.639 -1.512 0.187
H -2.658 -1.539 -1.231

Product (Å), at 116 kJ/mol:
C 1.866 1.849 0.362
N 0.975 0.841 0.920
C -0.135 0.507 0.069
N 0.371 -0.450 -0.942
N -0.695 -1.035 -1.665
C -1.299 -0.121 0.800
N -1.005 -1.493 1.564
C -1.450 -1.482 0.390
N -1.321 -2.151 -0.832
H 2.323 1.459 -0.544
H 1.352 2.785 0.110
H 2.656 2.065 1.077
H 0.641 1.104 1.834
H -0.524 1.368 -0.493
H -0.251 -1.558 -2.411
H -2.114 0.478 1.177
H 0.918 -1.155 -0.449
H -2.243 -2.282 -1.243

Changing bonds at start, saddle and product (Å; atoms numbered as listed): N7–H17 1.02, 1.52, 2.80; N4–H17 2.59, 1.13, 1.02; N5–N9 4.10, 2.58, 1.53


C/N=C/[C@@]12C[C@@H](CN=C1C)O2 → C=C(/C=N/C)/C(C)=N\CC=O

Reactant (Å):
C 3.052 1.642 0.657
N 2.069 0.613 0.378
C 0.957 0.989 -0.097
C -0.115 0.002 -0.392
C 0.224 -1.411 -0.880
C -1.023 -1.159 -1.740
C -2.289 -1.428 -0.952
N -2.257 -0.822 0.384
C -1.220 -0.136 0.660
C -1.056 0.499 2.001
O -0.778 0.280 -1.660
H 2.708 2.647 0.394
H 3.301 1.612 1.716
H 3.962 1.417 0.104
H 0.723 2.037 -0.313
H 1.140 -1.416 -1.463
H 0.203 -2.219 -0.155
H -1.053 -1.517 -2.766
H -2.449 -2.502 -0.828
H -3.155 -1.026 -1.478
H -0.140 0.145 2.476
H -1.912 0.260 2.625
H -0.967 1.583 1.904

Transition state (Å), 183 kJ/mol above it:
C 3.605 -0.257 0.076
N 2.262 -0.095 0.584
C 1.332 0.069 -0.292
C -0.035 0.211 0.106
C -0.452 0.041 1.528
C -1.519 -1.034 1.337
C -2.687 -0.374 0.552
N -2.315 0.351 -0.637
C -1.066 0.586 -0.853
C -0.686 1.237 -2.152
O -0.918 -2.030 0.617
H 3.655 -0.326 -1.014
H 4.039 -1.156 0.516
H 4.211 0.586 0.411
H 1.559 0.085 -1.360
H 0.380 -0.318 2.124
H -0.843 0.971 1.948
H -1.975 -1.474 2.235
H -3.180 0.317 1.239
H -3.415 -1.132 0.263
H -0.020 2.084 -1.995
H -1.592 1.572 -2.649
H -0.176 0.528 -2.804

Product (Å), at 1 kJ/mol:
C 3.261 -1.193 0.297
N 2.231 -0.266 0.714
C 1.234 -0.130 -0.062
C 0.108 0.776 0.269
C 0.088 1.500 1.393
C -1.862 -1.783 0.500
C -2.475 -0.403 0.527
N -2.155 0.391 -0.636
C -0.983 0.882 -0.747
C -0.639 1.644 -1.991
O -0.987 -2.132 -0.252
H 3.062 -1.649 -0.679
H 3.350 -1.980 1.044
H 4.216 -0.669 0.262
H 1.152 -0.688 -0.998
H 0.903 1.423 2.098
H -0.731 2.173 1.609
H -2.271 -2.478 1.254
H -2.155 0.045 1.474
H -3.557 -0.529 0.588
H -0.395 2.677 -1.738
H -1.474 1.618 -2.684
H 0.245 1.215 -2.466

Bond lengths, start to saddle to product (Å; atoms in order): C4–O11 1.46, 2.46, 3.15; C5–C6 1.53, 1.53, 3.92


C#CC(=N)[C@](Cl)(OC)[C@H](C)N → [CH-]=C1[NH2+][C@@H](C)[C@@](Cl)(OC)C1=N (ring closure (ring of 5))

Reactant (Å):
C -2.442 0.956 -2.304
C -1.592 0.271 -1.791
C -0.607 -0.594 -1.195
N -0.556 -1.850 -1.404
C 0.392 0.064 -0.247
Cl 1.267 1.315 -1.265
O 1.273 -0.795 0.350
C 2.188 -1.538 -0.459
C -0.349 0.805 0.876
C 0.608 1.471 1.854
N -1.251 -0.171 1.478
H -3.188 1.562 -2.757
H -1.303 -2.123 -2.039
H 2.974 -1.857 0.219
H 2.612 -0.897 -1.230
H 1.695 -2.391 -0.909
H -0.965 1.562 0.390
H 1.223 0.720 2.346
H 0.032 2.002 2.611
H 1.263 2.183 1.356
H -0.713 -0.884 1.956
H -1.837 0.280 2.168

Transition state (Å), 134 kJ/mol above it:
C -3.024 -0.513 -0.685
C -1.771 -0.302 -0.606
C -0.460 -0.307 -1.262
N -0.214 -0.766 -2.423
C 0.651 0.253 -0.380
Cl 1.879 1.135 -1.337
O 1.227 -0.740 0.402
C 1.835 -1.825 -0.302
C -0.033 1.219 0.592
C 0.827 1.668 1.753
N -1.225 0.456 0.965
H -3.570 -0.910 -1.525
H -1.079 -1.131 -2.826
H 2.338 -2.414 0.458
H 2.557 -1.449 -1.024
H 1.089 -2.427 -0.816
H -0.377 2.071 0.006
H 1.135 0.815 2.352
H 0.272 2.365 2.380
H 1.720 2.169 1.382
H -1.025 -0.275 1.638
H -2.028 0.997 1.257

Product (Å), at 118 kJ/mol:
C -3.008 -0.437 -0.568
C -1.703 -0.229 -0.442
C -0.471 -0.310 -1.243
N -0.294 -0.771 -2.414
C 0.675 0.254 -0.407
Cl 1.892 1.137 -1.368
O 1.253 -0.728 0.388
C 1.842 -1.825 -0.314
C -0.027 1.219 0.552
C 0.765 1.647 1.761
N -1.242 0.423 0.877
H -3.255 -0.873 -1.543
H -1.186 -1.125 -2.767
H 2.341 -2.419 0.444
H 2.567 -1.459 -1.040
H 1.086 -2.416 -0.826
H -0.374 2.070 -0.032
H 1.060 0.786 2.357
H 0.187 2.333 2.376
H 1.668 2.157 1.432
H -1.012 -0.296 1.562
H -2.041 0.954 1.216

Bond lengths, start to saddle to product (Å; atoms in order): C2–N11 3.32, 1.83, 1.54